Addition, calculated barrier (gas phase, electronic energies; relative to separate molecules; from a machine-learned potential, ±0.8 kcal/mol)

(barrier; kcal/mol)
- C[SiH2]Cl.c1ccncc1 → C[Si@@H](Cl)[C@H]1C=CCC=N1: 43
- C=C1[C@@H](N)[C@@H]1O.CO/C=C/[SiH3] → CO[C@H](C[SiH3])CC1=C(N)[C@@H]1O: 41
- N#Cc1ccc([SiH2]Cl)cc1.O=CO → N#CC1=C[C@@H](OC=O)[C@H]([SiH2]Cl)C=C1: 49
- C1=CCC=C1.C=C(C)[SiH2]Cl → C=C(C)[Si@@H](Cl)[C@H]1C=CCC1: 26
- NC[SiH2]Cl.Nc1ccccc1 → NC[Si@@H](Cl)[C@@H]1C=CCC=C1N: 45
- C#[N+][O-].[SiH3]Cl → O/N=C\[SiH2]Cl: 28